Loss of acetone: 7 computed examples (electronic energies, gas phase; products apart; closed-shell steps only; ±0.6 kcal/mol)

barrier, reaction energy in kcal/mol
- CC1(C)ON2CC2N1CCN → C=N/C=N/CCN.CC(C)=O: 32.4, -32.9
- CC#CC(Br)C(C)(C)O → CC(C)=O.CC=C=CBr: 49.6, 16.5
- CC(C)(F)OC=O → CC(C)=O.O=CF: 50.1, 13.6
- CC1(C)ON2CC2N1CCN → CC(C)=O.NCCNC1C=N1: 62.3, -7.8
- CC(C)OC(C)(C)F → CC(C)=O.CC(C)F: 73.6, 9.4
- CC#CC(Br)C(C)(C)O → CC#CCBr.CC(C)=O: 87.2, 14.0
- CC[C@H](Br)[C@H](S)C(C)(C)O → CC(C)=O.CCC(Br)CS: 94.3, 8.7